Calculated reactions (gas phase, no zero-point energy; reactants and products apart; ±0.7 kcal/mol)

C[C:2]#CC#[CH:1].NCO[N:3]=[S:4]>>C[C:2]1=C=C=[CH:1][N:3](OCN)[S:4]1
formed C1–N3, C2–S4
barrier 19.6 kcal/mol; ΔE = -3.4 kcal/mol

C[C:2]#CC#[CH:1].N[CH2:3][O:4][N:5]=[S:6]>>C[C:2](=C=C=[CH2:1])[S:6]#[N:5].N[CH:3]=[O:4]
broken C3–H7, O4–N5; formed C1–H7, C2–S6
barrier 34.0 kcal/mol; ΔE = -36.5 kcal/mol